Substitution at carbon, calculated barrier and reaction energy (electronic energies, gas phase; relative to the pair in contact; products in contact; closed-shell steps only; ±0.6 kcal/mol)

(barrier, reaction energy; kcal/mol)
CP(C)/C=C/[N+](=O)[O-].[Cl-] → CP(C)/C=C/Cl.O=N[O-]: 33, 15
CC(C)/C=C/[N+](=O)[O-].[CH2-]C#N → CC(C)/C=C/CC#N.O=N[O-]: 10, -37
C=C[N+](=O)[O-].[F-] → C=CF.O=N[O-]: 17, -10
CN(C)/C=C/[N+](=O)[O-].[Br-] → CN(C)/C=C\Br.O=N[O-]: 64, 35
CC(C)(C)/C=C/[N+](=O)[O-].[Br-] → CC(C)(C)/C=C/Br.O=N[O-]: 49, 22
C=C[N+](=O)[O-].[Cl-] → C=CCl.O=N[O-]: 43, 15